NC(=O)C1CO1 with 13 partners: lowest computed barriers found (gas phase, no zero-point energy; reactants and products apart)

| partner | products | barrier (kJ/mol) | reaction energy (kJ/mol) |
|---|---|---|---|
| formaldehyde oxide | N[C@]1([C@H]2CO2)OCOO1 | -13 ± 3 | -165 ± 3 |
| formonitrile oxide | N=C(O/C=N\O)C1CO1 | 52 ± 3 | -47 ± 3 |
| formic acid | N[C@](O)(OC=O)[C@H]1CO1 | 55 ± 3 | 19 ± 3 |
| nitrone | CN(O)CNC(=O)C1CO1 | 93 ± 3 | -75 ± 3 |
| ozone | NC(=O)C1(OOO)CO1 | 117 ± 9 | -196 ± 3 |
| hydrogen peroxide | N=C(O)C(O)COO | 117 ± 2 | -80 ± 2 |
| hydrogen cyanide | N=COC(=N)C1CO1 | 125 ± 2 | 36 ± 2 |
| methyl vinyl ether | CO[C@H](C)OC(=N)[C@@H]1CO1 | 147 ± 3 | -29 ± 3 |
| dimethylamine | CN(C)[C@](N)(O)[C@H]1CO1 | 154 ± 3 | 12 ± 3 |
| hydrogen sulfide | N.O=C(S)C1CO1 | 155 ± 2 | 37 ± 2 |
| pyrrole | N=C(O[C@H]1C=CCN1)[C@@H]1CO1 | 173 ± 3 | 93 ± 3 |
| trimethylamine | C[N+](C)(C)C(CO)C(=N)[O-] | 182 ± 3 | -21 ± 3 |
| 2-methoxybutadiene | CO/C(C)=C/CC1(C(N)=O)CO1 | 225 ± 4 | -113 ± 4 |